Easiest reactions found, calculated (gas phase, no zero-point energy; relative to separate molecules; ±0.8 kcal/mol)

C=C(N)C(S)Cl.CC(=O)C(Cl)Br
  C[C@](O)(CC(=N)[C@@H](S)Cl)[C@H](Cl)Br   Ea = 16.6 kcal/mol, ΔE -17.4 kcal/mol
  C=C(N[C@](C)(O)[C@H](Cl)Br)[C@H](S)Cl   Ea = 37.0 kcal/mol, ΔE -7.8 kcal/mol
  C=C(N)[C@H](Cl)S[C@](C)(O)[C@@H](Cl)Br   Ea = 37.5 kcal/mol, ΔE -11.8 kcal/mol
  C=C(OC[C@H](N)[C@H](S)Cl)[C@H](Cl)Br   Ea = 50.0 kcal/mol, ΔE -1.6 kcal/mol
  C[C@H](OCC(=N)[C@@H](S)Cl)[C@H](Cl)Br   Ea = 53.3 kcal/mol, ΔE -3.0 kcal/mol
  C[C@H](OCC(=N)[C@@H](S)Cl)[C@@H](Cl)Br   Ea = 53.4 kcal/mol, ΔE -3.5 kcal/mol
  C[C@H](OCC(=N)[C@H](S)Cl)[C@@H](Cl)Br   Ea = 57.0 kcal/mol, ΔE -2.1 kcal/mol